Loss of propene, calculated reaction energy and barrier (electronic energies, gas phase; products apart; closed-shell steps only; from a machine-learned potential)

(reaction energy, barrier; kcal/mol)
- C=CC(N=C)C(C)C → C=C/C=N/C.C=CC: 19.3 ± 0.6, 56.0 ± 0.6
- C=C(C)C1(S)C=C(F)CCC1 → C=CC.FC1=CC(=S)CCC1: 14.8 ± 0.8, 77.4 ± 0.8
- CC(C)CC1=C(F)OC=NO1 → C=C1ON=COC1F.C=CC: 19.8 ± 0.8, 56.7 ± 0.9
- CC(C)C(O)=C=C=O → C=CC.O=CC#CO: 50.3 ± 0.3, 74.4 ± 0.3
- C=C(O)PC(C)C → C=CC.CC(O)=P: 21.0 ± 0.5, 51.5 ± 0.5
- C=CCN(C)CCS → C/N=C/CS.C=CC: 9.9 ± 0.6, 47.0 ± 0.6
- C=CC(N=C)C(C)C → C=CC.C=N/C=C\C: 20.6 ± 0.6, 59.6 ± 0.6
- C=CC/C(CC)=N\CC → C=CC.CC=C=NCC: 30.6 ± 0.6, 71.6 ± 0.6
- C=CCN(C)CCS → C=CC.C=NCCS: 12.8 ± 0.6, 57.7 ± 0.6